Isomers by computed energy, kJ/mol (electronic energies, gas phase; best shapes found; from a machine-learned potential)

isomer,energy
C=C(C)C(=C)F,0
C=C/C=C(\C)F,0
C=C(F)/C=C/C,0
C=CCC(=C)F,23 ± 2
C=C(F)C1CC1,41 ± 2
C=C=CCCF,79 ± 2
F[C@@]12CC[C@@H]1C2,84 ± 2
C[C@@]1(F)[C@@H]2C[C@@H]21,115 ± 2

isomer,energy
C#C/C=C/C(=C\C)C1CC1,0
C#CC/C=C(\C=C)C1CC1,25 ± 2
C=C=C(C1CC1)C1CC1=C,94 ± 2

isomer,energy
CC(C=O)/C(CN)=N\S,0
C[C@@H]1CO[C@@]12CNSN2,45 ± 9
C=CCO/C(CN)=N/S,50 ± 9
C=CCO/C(CN)=N\S,57 ± 9
C[C@@H]1CO[C@]1(CN)N=S,128 ± 9

isomer,energy
BrC1C=CCC1,0
C=C(C)/C=C/Br,63 ± 2
C=C/C=C\CBr,70 ± 2
C=CC/C=C/Br,92 ± 2
Br/C=C/C1CC1,110 ± 2
CCC=C=CBr,133 ± 2

isomer,energy
F[C@@H]1CN[C@H](Cl)S1,0
FC(S)C/N=C\Cl,41 ± 2
FC(S)C/N=C/Cl,50 ± 2
FC(Cl)NCC=S,61 ± 2
FC1C[NH2+][C-](Cl)S1,204 ± 2

isomer,energy
C=C/C(=C/F)C(=O)C=O,0
O=CC(=O)C1=C(F)CC1,5 ± 3
O=C/C(O)=C1/C=CC1F,17 ± 3
O=CC(=O)[C@@]12C[C@@H]1[C@H]2F,87 ± 3

isomer,energy
CC(=O)/C=C(\C)C1CC1,0
CC(/C=C\C=O)C1CC1,34 ± 2
C/C(=C\C1CO1)C1CC1,125 ± 2

isomer,energy
NC(=O)C1C=CCC1,0
NC(=O)/C=C/C1CC1,92 ± 2
N=C(O)/C=C/C1CC1,137 ± 2
N/C(O)=C/C=C1CC1,214 ± 2
O=C1NC1CC1CC1,242 ± 2
N/C(O)=C/[C@H]1[C@H]2C[C@@H]12,257 ± 2
NC(O)=C=CC1CC1,260 ± 2

isomer,energy
CC(=O)C(O)CSC=O,0
C=C(O)C(O)CSC=O,49 ± 3
O=C1COCSCC1O,50 ± 3
C=C(O)[C@@H]1CS[C@@H](O)O1,55 ± 3
C=C(OC=O)C(O)CS,56 ± 3
C[C@@]1(O)O[C@@H]1CSC=O,79 ± 3
C=C(O)C(O)COC=S,100 ± 3

isomer,energy
C=C(/C=C/C)C(C)C,0
C=CCC(=C)C(C)C,23 ± 1
C=C(C(C)C)C1CC1,45 ± 1
C[C@@H]1C[C@@]1(C)C1CC1,70 ± 1